Isomers by computed energy, kcal/mol (electronic energies, gas phase; best shapes found; ±0.5 kcal/mol)

C/C=C(\C)C(F)=P  0.0
C/C=C(/C)C(F)=P  2.5
C=C/C(C)=C(\F)P  4.5
C=C[C@@]1(C)P[C@H]1F  6.9

---

CC1C(CCCl)=CN=C1C=O  0.0
C[C@@H]1C(=C=O)N=C[C@H]1CCCl  9.0
C/C=C(/CCCl)CN=C=C=O  52.4